[R]C=CC(=O)OC with silane (addition): computed barriers for 13 substituents R (gas phase, no zero-point energy; relative to separate molecules; lowest routes found; ±3 kJ/mol)

R = methoxycarbonyl: COC(=O)/C=C/C(=O)OC.[SiH4] → COC(=O)/C=C/C(OC)O[SiH3]

R,barrier relative to R = H / kJ/mol,reaction energy / kJ/mol
4-pyridyl,0,-86
silyl,0,-89
2-oxopropyl,0,-91
ethyl,0,-84
H,0,-84
methoxycarbonyl,+1,-90
difluoromethyl,+2,-91
trimethylsilyl,+5,-92
fluoromethyl,+6,-85
methoxymethyl,+6,-84
allyl,+8,-85
methylthio,+9,-88
trifluoromethoxy,+12,-81
(R = H: 168 kJ/mol)